Computed reactions and their energies (gas phase, no zero-point energy; products apart; closed-shell steps only; machine-learned potential, ±0.6 kcal/mol)

reaction, reaction energy (kcal/mol)
CC(=O)N/C(C)=N\O >> CC1=NOC(C)(O)N1  -2.9
CC(=O)N/C(C)=N\O >> C=C(NO)NC(C)=O  11.3
CC(=O)N/C(C)=N\O >> C=C(O)N/C(C)=N\O  20.7
CC(=O)N/C(C)=N\O >> C.C/C(N=C=O)=N/O  8.3
C=C/C(C)=N\O >> C/C=C(/C)N=O  13.4
C=C/C(C)=N\O >> C=C/C(C)=[NH+]\[O-]  8.9
C=C/C(C)=N\O >> CC1=NOC1C  10.1
CC(=O)NC/C(=N/O)C(=O)O >> CC(=O)NCC#N.O.O=C=O  -36.5
CC(=O)NC/C(=N/O)C(=O)O >> CC(=O)NCC(=C=O)N=O.O  40.6
CC(=O)NC/C(=N/O)C(=O)O >> C=C(O)NC/C(=N/O)C(=O)O  28.4
CC(=O)NC/C(=N/O)C(=O)O >> C.O=C=NC/C(=N/O)C(=O)O  18.7
CC/C(=N/O)c1ccccc1 >> CC/C(=[NH+]/[O-])c1ccccc1  8.0
CC/C(=N/O)c1ccccc1 >> CCC1=NO[C@H]2C=CC=C[C@H]12  31.2